Easiest computed reactions found for CP(C)CC(=O)Cl, by partner (electronic energies, gas phase; relative to the pair in contact; products in contact; from a machine-learned potential, ±3 kJ/mol)

barrier and reaction energy in kJ/mol
nitronium → CP(C)(=O)CC(=O)Cl.N#[O+]   22   -377
acetylium → CC(=O)Cl.CP(C)CC#[O+]   31   -20
borohydride → B.CP(C)CC=O.[Cl-]   48   -3
bromide → CP(C)CC(=O)Br.[Cl-]   66   +22
chloride → C=C=O.CP(C)Cl.[Cl-]   165   +64